Easiest reactions found, calculated (electronic energies, gas phase; reactants and products apart; closed-shell steps only)

# SCOCOCc1ccncc1
→ C=S.OCOCc1ccncc1: barrier 42.9 ± 0.8 kcal/mol   ΔE = 16.8 ± 0.8 kcal/mol
→ C=C1C=CN=CC1.O=COCS: barrier 64.0 ± 0.8 kcal/mol   ΔE = 17.4 ± 0.8 kcal/mol

# CC(=O)OCOCOCBr
→ C=O.CC(=O)OCOCBr: barrier 61.7 ± 0.7 kcal/mol   ΔE = 14.9 ± 0.7 kcal/mol
→ COC(C)=O.O=COCBr: barrier 81.5 ± 0.7 kcal/mol   ΔE = -4.7 ± 0.7 kcal/mol
→ C=C(O)OCOCOCBr: barrier 82.3 ± 0.7 kcal/mol   ΔE = 28.6 ± 0.7 kcal/mol
→ C=C=O.OCOCOCBr: barrier 83.2 ± 0.7 kcal/mol   ΔE = 36.6 ± 0.7 kcal/mol
→ CC(=O)C(OCO)OCBr: barrier 91.0 ± 0.7 kcal/mol   ΔE = 9.6 ± 0.7 kcal/mol
→ C[C]O.O=COCOCBr: barrier 102.0 ± 0.7 kcal/mol   ΔE = 65.3 ± 0.7 kcal/mol

# COCOCOCC(F)(F)F
→ C=O.COCOCC(F)(F)F: barrier 65.3 ± 0.8 kcal/mol   ΔE = 13.9 ± 0.8 kcal/mol
→ COCOC.O=CC(F)(F)F: barrier 74.4 ± 0.8 kcal/mol   ΔE = 17.3 ± 0.8 kcal/mol
→ COC=O.COCC(F)(F)F: barrier 78.0 ± 0.8 kcal/mol   ΔE = -6.3 ± 0.8 kcal/mol

# C#CCOCOCCc1ccccc1
→ C=C=C.O=COCCc1ccccc1: barrier 46.7 ± 0.6 kcal/mol   ΔE = -13.7 ± 0.6 kcal/mol
→ C#CCOC=O.CCc1ccccc1: barrier 94.8 ± 2.1 kcal/mol   ΔE = -9.2 ± 0.6 kcal/mol

# COCOCC(F)F
→ COCO/C=C/F.F: barrier 73.1 ± 0.6 kcal/mol   ΔE = 23.0 ± 0.6 kcal/mol
→ COCO/C=C\F.F: barrier 73.5 ± 0.6 kcal/mol   ΔE = 22.3 ± 0.6 kcal/mol
→ COC.O=CC(F)F: barrier 73.8 ± 0.6 kcal/mol   ΔE = 16.9 ± 0.6 kcal/mol
→ C=O.COCC(F)F: barrier 77.4 ± 0.6 kcal/mol   ΔE = 15.7 ± 0.6 kcal/mol
→ COCOC(F)CF: barrier 84.8 ± 0.6 kcal/mol   ΔE = 1.1 ± 0.6 kcal/mol
→ C=C(F)F.COCO: barrier 85.8 ± 0.6 kcal/mol   ΔE = 17.2 ± 0.6 kcal/mol
→ C.O=COCC(F)F: barrier 100.8 ± 0.6 kcal/mol   ΔE = -16.4 ± 0.6 kcal/mol

# CS(=O)(=O)COCOCC1CCC1
→ COCC1CCC1.CS(=O)(=O)C=O: barrier 63.5 ± 0.9 kcal/mol   ΔE = 17.6 ± 0.9 kcal/mol
→ C=S(=O)(O)COCOCC1CCC1: barrier 65.6 ± 0.9 kcal/mol   ΔE = 45.7 ± 0.9 kcal/mol
→ COCS(C)(=O)=O.O=CC1CCC1: barrier 85.8 ± 0.9 kcal/mol   ΔE = 9.7 ± 0.9 kcal/mol

# C=CC=C.COCOCCO
→ C/C=C\CC(O)COCOC: barrier 56.9 ± 2.0 kcal/mol   ΔE = -20.8 ± 0.4 kcal/mol
→ C/C=C\CC(CO)OCOC: barrier 57.1 ± 2.1 kcal/mol   ΔE = -21.4 ± 0.4 kcal/mol

# C=CC=C.C=CCCOCOC
→ C=CC(C)C/C=C/COCOC: barrier 37.8 ± 0.5 kcal/mol   ΔE = -22.7 ± 0.5 kcal/mol

# C=CC=C.COCOCO
→ C/C=C\CC(OC)OCO: barrier 54.0 ± 2.1 kcal/mol   ΔE = -21.8 ± 0.4 kcal/mol
→ C/C=C\COCOCOC: barrier 57.7 ± 0.4 kcal/mol   ΔE = -9.2 ± 0.4 kcal/mol
→ C=CCCOCOCOC: barrier 64.5 ± 0.4 kcal/mol   ΔE = -11.6 ± 0.4 kcal/mol
→ C=CC(C)OCOCOC: barrier 65.4 ± 0.4 kcal/mol   ΔE = -9.6 ± 0.4 kcal/mol
→ C/C=C/COCOCOC: barrier 73.6 ± 0.4 kcal/mol   ΔE = -10.7 ± 0.4 kcal/mol
→ C=CC(CO)COCOC: barrier 77.5 ± 0.4 kcal/mol   ΔE = -14.5 ± 0.4 kcal/mol

# C=CC=C.COCOCCF
→ C/C=C\CC(OC)OCCF: barrier 52.8 ± 2.1 kcal/mol   ΔE = -23.6 ± 0.8 kcal/mol
→ C=C[C@H](C)[C@H](CF)OCOC: barrier 57.5 ± 2.1 kcal/mol   ΔE = -20.9 ± 0.8 kcal/mol
→ C=CC(CCOCCF)OC: barrier 85.2 ± 0.8 kcal/mol   ΔE = -16.2 ± 0.8 kcal/mol

# C=C(C)COCOC.C=CC=C
→ COCOCC1(C)CC=CCC1: barrier 30.0 ± 0.5 kcal/mol   ΔE = -41.0 ± 0.5 kcal/mol
→ C=CC(C)C/C(C)=C/OCOC: barrier 38.7 ± 0.5 kcal/mol   ΔE = -21.7 ± 0.5 kcal/mol
→ C=C(C)COC(C/C=C\C)OC: barrier 54.5 ± 2.1 kcal/mol   ΔE = -23.6 ± 0.5 kcal/mol

# C=CC=C.COCOCC1CC1
→ C/C=C\CC(OC)OCC1CC1: barrier 52.3 ± 2.1 kcal/mol   ΔE = -22.9 ± 0.5 kcal/mol
→ C/C=C\C[C@H]1C[C@@H]1COCOC: barrier 61.4 ± 0.5 kcal/mol   ΔE = -21.2 ± 0.5 kcal/mol